Isomers, calculated energies in kJ/mol (gas phase, electronic energies; best shapes found; ±3 kJ/mol)

C/C=C/C(C)=N/C  0
C=C/C=C(/C)NC  16
C=CC/C(C)=N/C  19
C/N=C(\C)C1CC1  38
CNC(C)=C1CC1  95
CCC1C/C1=N\C  96

C=N/C(=C\O)CC(F)F  0
CN/C(C=O)=C\C(F)F  1
C/N=C(\C=O)CC(F)F  2
C=[NH+]/C(=C\[O-])CC(F)F  34
C=NC1(CC(F)F)CO1  62

C=C1CC(O)(F)C(C)(C)O1  0
C=C(C)OC(C)(C)C(=O)F  12
C=C1COC(F)C(C)(C)O1  56
CC(=O)COC(F)=C(C)C  71

C/N=C(/C)c1ccc(F)cc1  0
C=[NH+][C-](C)c1ccc(F)cc1  110
C=N/C(C)=C1/C=CC(F)=CC1  131
C=N[C@]1(C)C2=CC=C(F)C[C@@H]21  263

C[C@@H]1C[C@H]2O[SiH2]C[C@H]21  0
C/C(=C\C[SiH3])CC=O  137
C[C@H](CC=O)[C@@H]1C[SiH2]1  186
C[C@H](/C=C/O)[C@@H]1C[SiH2]1  221

CC[C@]1(C)OC[C@H](P)O1  0
C=C(C)OC(CP)OC  81
C=C(C)OC(P)COC  115

CO[C@@H]1C=C(O)O[C@H](C)C1  0
CO[C@H](C=C=O)C[C@@H](C)O  47
CO[C@H](C#CO)C[C@@H](C)O  177

CC(=O)N(C)C(F)(F)F  0
C/N=C(\C)OC(F)(F)F  62
C=NC(C)OC(F)(F)F  79

CC1C(=O)CN=C1CN  0
CN1[C@@H]2C(=O)NC[C@@]21C  31
C=NC(C)(C=C=O)CN  120
C=C(CN)C1NCC1=O  138
C[C@@]12CN[C@@]3(O)CN1[C@H]32  160
C[C@]1(CN)[C@H]2C(=O)CN21  170
C/C(=C/N)N1C=C(O)C1  202
C[C@]1(CN)[C@H]2C(O)=CN21  265

N=B/N=C(/Cl)Br  0
N=B/N=C(\Cl)Br  2
ClB1NN=C1Br  90
ClC1=NNB1Br  103
ClC1(Br)B2NN21  425